Computed reactions and barriers (gas phase, no zero-point energy; closed-shell steps only)

CC(=O)c1cccc([CH2:1][C:2]#[N:3])c1 → CC(=O)c1cccc([CH:1]2[CH:2]=[N:3]2)c1 (rearrangement): broken C1–H4; formed C1–N3, C2–H4; ΔE 173 ± 4 kJ/mol   barrier 328 ± 9 kJ/mol